Isomers by computed energy, kcal/mol (electronic energies, gas phase; best shapes found; ±0.8 kcal/mol)

isomer,energy
C[SiH2][C@@H]1[SiH2]S[C@@]1(C)C(=O)ON,0.0
C[SiH2]/C([SiH2]S)=C(\C)C(=O)ON,0.0
C[SiH2][C@@H]1C(C)=C(O)[O+](N)[Si@@H]1[S-],1.8
C[SiH2]C1=C(C)C(O)(ON)S[SiH2]1,6.2
C[SiH2][C@@H]1[SiH2]S[C@@]2(O)ON[C@@]12C,13.1

---

isomer,energy
CB1[C@@H](C)C[C@]1(N=C=O)ON,0.0
CB1[C@@H](C)C[C@@]12N=C(O)NO2,2.4
C=CCC(BC)(N=C=O)ON,4.5